Computed activation energies (gas phase, electronic energies; relative to separate molecules; ±0.7 kcal/mol)

Reactant: N=C1CC12CS2.O=C/C(Cl)=C\C1=NOO1
Product: N[C@]1([C@@H](C(Cl)=C=O)C2=NOO2)C[C@@]12CS2
Barrier: 37.8 kcal/mol


Reactant: COCC(=C=CCl)OC
Product: C=C(/C=C\Cl)OC.C=O
Barrier: 47.4 kcal/mol

Reactant: COCC(=C=CCl)OC
Product: C#C/C(=C\OC)OC.Cl
Barrier: 49.0 kcal/mol

Reactant: COCC(=C=CCl)OC
Product: C=O.COCC#CCCl
Barrier: 54.6 kcal/mol

Reactant: COCC(=C=CCl)OC
Product: COCC(=O)/C(C)=C/Cl
Barrier: 65.2 kcal/mol

Reactant: COCC(=C=CCl)OC
Product: C=C(C#CCl)OC.CO
Barrier: 72.9 kcal/mol


Reactant: C=COC(C=C)/C=C/[Si](C)(C)C
Product: C=C/C=C/C(CC=O)[Si](C)(C)C
Barrier: 29.9 kcal/mol

Reactant: C=COC(C=C)/C=C/[Si](C)(C)C
Product: C#C.C=CC(O)/C=C/[Si](C)(C)C
Barrier: 82.3 kcal/mol

Reactant: C=COC(C=C)/C=C/[Si](C)(C)C
Product: C[C@H]1C=CO[C@@H]1/C=C/[Si](C)(C)C
Barrier: 92.6 kcal/mol


Reactant: C=COC/C=C\[N+](=O)[O-]
Product: C=CO/C=C/C=[N+](/[O-])O
Barrier: 39.1 kcal/mol

Reactant: C=COC/C=C\[N+](=O)[O-]
Product: C=COC/C=C\ON=O
Barrier: 58.5 kcal/mol

Reactant: C=COC/C=C\[N+](=O)[O-]
Product: C=COCC=C=[N+]([O-])O
Barrier: 67.8 kcal/mol